Easiest reactions found, calculated (gas phase, electronic energies; products apart; closed-shell steps only)

**CO[C@@H](C)/N=N/[C@H](O)OC**

| product | barrier (kJ/mol) | reaction energy (kJ/mol) |
|---|---|---|
| COC(C)N=N.COC=O | 188 ± 3 | 12 ± 3 |
| C/C=N/NC(O)OC.C=O | 193 ± 3 | 50 ± 3 |
| C=O.COC(C)N/N=C/O | 199 ± 3 | 50 ± 3 |
| CO.COC(C)/N=N/C=O | 203 ± 3 | 66 ± 3 |
| CO/C(C)=N/NC(O)OC | 286 ± 3 | -50 ± 3 |

**CCC(=C=O)CC(C)N**

| product | barrier (kJ/mol) | reaction energy (kJ/mol) |
|---|---|---|
| CC(N)CC1(C=O)CC1 | 255 ± 9 | 8 ± 3 |
| C=C(C=O)CC.CC=N | 259 ± 3 | 57 ± 3 |
| C=C.CC(N)CC#CO | 292 ± 3 | 226 ± 3 |
| C.CCC(=C=O)CC=N | 361 ± 9 | 65 ± 3 |
| CC=N.CCC(C)=C=O | 417 ± 3 | 73 ± 3 |

**C=C1CPB(C)[SiH]1CCC**

| product | barrier (kJ/mol) | reaction energy (kJ/mol) |
|---|---|---|
| C=C1CP(BC)[SiH]1CCC | 115 ± 3 | 6 ± 3 |
| C.C=C1CP=B[SiH]1CCC | 207 ± 3 | 192 ± 3 |
| CCC[Si@@H]1C[C@H]2CP2B1C | 209 ± 3 | -10 ± 3 |
| CCC[Si@@H]1B(C)P2C[C@]12C | 227 ± 3 | 17 ± 3 |
| C=CC.CB1[SiH]=C(C)CP1 | 236 ± 3 | 159 ± 3 |

**CSC(=S)C(=O)F**

| product | barrier (kJ/mol) | reaction energy (kJ/mol) |
|---|---|---|
| CSC1(F)SC1=O | 230 ± 2 | 107 ± 2 |
| CSC1(F)OC1=S | 255 ± 2 | 163 ± 2 |
| C=[S+]/C([S-])=C(\O)F | 263 ± 9 | 259 ± 9 |
| C=S.OC(F)=C=S | 316 ± 2 | 303 ± 2 |
| OC1(F)CSC1=S | 367 ± 2 | 37 ± 2 |

**CC(N)C(=O)CC(O)=S**

| product | barrier (kJ/mol) | reaction energy (kJ/mol) |
|---|---|---|
| C=C(O)C(C)N.O=C=S | 109 ± 3 | -9 ± 3 |
| CC(N)C(=O)CC(=O)S | 129 ± 3 | -9 ± 3 |
| C=C(O)S.CC(N)=C=O | 262 ± 3 | 201 ± 3 |
| CC(N)C(=O)C=C=S.O | 280 ± 3 | 107 ± 3 |

**CC1(C)NC[C@@H]1[C@@H](N)O**

| product | barrier (kJ/mol) | reaction energy (kJ/mol) |
|---|---|---|
| CC1(C)NCC1C=O.N | 182 ± 3 | 46 ± 3 |
| CC1(C)NCC1C=N.O | 245 ± 3 | 56 ± 3 |
| CC1(C)[NH2+]C[C-]1C(N)O | 326 ± 3 | 262 ± 3 |

**C/C(CNCN)=C(\O)Cl**

| product | barrier (kJ/mol) | reaction energy (kJ/mol) |
|---|---|---|
| CC(=C=O)CNCN.Cl | 184 ± 3 | 47 ± 3 |
| C=C(C)C(=O)Cl.NCN | 227 ± 3 | -10 ± 3 |
| C=NC/C(C)=C(/O)Cl.N | 247 ± 3 | 52 ± 3 |
| C/C(CN)=C(\O)Cl.C=N | 249 ± 3 | 79 ± 3 |
| CC(CNCN)C(=O)Cl | 265 ± 3 | -78 ± 3 |

**CCC1=C(CF)CC(C)C=N1**

| product | barrier (kJ/mol) | reaction energy (kJ/mol) |
|---|---|---|
| CCC1=NC=C(C)CC1CF | 180 ± 3 | -14 ± 3 |
| CCC1=NCC(C)C=C1CF | 196 ± 3 | -2 ± 3 |
| CCC1=NC[C@@]2(C)C[C@@]12CF | 255 ± 3 | 18 ± 3 |
| C=C1CC(C)C=N/C1=C/C.F | 259 ± 3 | 42 ± 3 |
| CCC1=NCC(C)C/C1=C\F | 264 ± 3 | -8 ± 3 |
| CCC1=NC=CCC1(C)CF | 265 ± 3 | -5 ± 3 |
| CCC1=N[C@@H]2C[C@@H]2C[C@H]1CF | 267 ± 3 | 42 ± 3 |
| C[C@@H]1CN=C2CC[C@]2(CF)C1 | 339 ± 3 | 43 ± 3 |

**C=C1[SiH2]OCC1C**

| product | barrier (kJ/mol) | reaction energy (kJ/mol) |
|---|---|---|
| C=CCO[SiH2]C=C | 322 ± 2 | 74 ± 2 |
| C=C(C)C(=C)[SiH2]O | 331 ± 2 | -4 ± 2 |
| C=C([SiH3])C(C)C=O | 347 ± 2 | 143 ± 2 |
| C=C([SiH]=O)C(C)C | 368 ± 2 | 35 ± 2 |
| C=CC1CO[SiH2]C1 | 442 ± 2 | -1 ± 2 |

**C/C=C1\CO[C@@H]2N[C@@H]2C1**

| product | barrier (kJ/mol) | reaction energy (kJ/mol) |
|---|---|---|
| C/C=C1\COCC(=N)C1 | 247 ± 3 | -65 ± 3 |
| C/C=C1/CCC(=N)OC1 | 263 ± 9 | -111 ± 3 |
| C/C=C(\CO)CC1C=N1 | 264 ± 3 | 80 ± 3 |
| C/C=C1/C=CC(N)OC1 | 275 ± 3 | -84 ± 3 |
| C=CC(=C)C[C@H]1N[C@H]1O | 306 ± 3 | 28 ± 3 |
| CC[C@@]12CO[C@H]3[C@@H](C1)N32 | 322 ± 3 | 21 ± 3 |

**CC1=N[C@@H]2OCC[C@@H]2S1**

| product | barrier (kJ/mol) | reaction energy (kJ/mol) |
|---|---|---|
| C[C@H]1N=C[C@H](CC=O)S1 | 251 ± 3 | 43 ± 3 |
| CC(=S)/N=C1\CCCO1 | 300 ± 3 | 35 ± 3 |
| C=C=N[C@@H]1OCC[C@@H]1S | 312 ± 3 | 155 ± 3 |
| CC(=S)NC1C=CCO1 | 341 ± 9 | 61 ± 3 |
| C/C(S)=N/C1C=CCO1 | 342 ± 3 | 106 ± 3 |
| C=C[C@@H]1SC(C)=N[C@@H]1O | 352 ± 3 | 45 ± 3 |
| CC1=NC(C=S)OCC1 | 452 ± 3 | 106 ± 3 |

**C=C(N=N)C(=C)C(C)C(C)C**

| product | barrier (kJ/mol) | reaction energy (kJ/mol) |
|---|---|---|
| CC(C)C(C)C1=C(N=N)CC1 | 163 ± 3 | -1 ± 3 |